Computed reactions and their energies (electronic energies, gas phase; reactants and products apart; closed-shell steps only)

# CN[C@H](C)OC(=O)C[C@H](C)Cl

| product | reaction energy (eV) |
|---|---|
| C/C=N\C.CC(Cl)CC(=O)O | 0.77 ± 0.03 |
| C=CNC.CC(Cl)CC(=O)O | 0.81 ± 0.03 |
| CN[C@H](C)O/C(O)=C\[C@H](C)Cl | 1.10 ± 0.03 |
| C=COC(=O)CC(C)Cl.CN | 1.25 ± 0.03 |
| CC(Cl)C=C=O.CNC(C)O | 1.87 ± 0.03 |

# C#CC(C)(C)CON(C)C

| product | reaction energy (eV) |
|---|---|
| C=O.CC(C)=C=CN(C)C | -0.69 ± 0.03 |
| C#CC(C)(C)CO.C=NC | -0.74 ± 0.03 |
| C#CC(C)(C)C=O.CNC | -0.90 ± 0.03 |

# C=C=NC(=C)F.CC(=N)CC=O

| product | reaction energy (eV) |
|---|---|
| C=C(F)[N-]C(=C)/[NH+]=C(/C)CC=O | -0.26 ± 0.04 |
| C=C=NC(C)(F)N/C(C)=C/C=O | -1.34 ± 0.04 |

# C1=C2SC2=NO1

| product | reaction energy (eV) |
|---|---|
| N#CC(=S)C=O | -3.57 ± 0.02 |
| C1=NOC=[C-][S+]=1 | 0.90 ± 0.03 |

# CNC1CCC1

| product | reaction energy (eV) |
|---|---|
| C=CCCNC | -0.06 ± 0.02 |
| C=C(CC)NC | -0.48 ± 0.02 |
| CCC/C=N/C | -0.51 ± 0.02 |

# NC1CCC=C(F)O1

| product | reaction energy (eV) |
|---|---|
| N=CCCCC(=O)F | -0.45 ± 0.02 |
| C=CC(=O)F.C=CN | 0.77 ± 0.02 |
| N=CCC/C=C(\O)F | 0.30 ± 0.02 |
| N[C@H]1CC[C@H]1C(=O)F | -0.09 ± 0.02 |

# N[C@H]1C[C@@]1(N)Br.O=C1CNNS1

| product | reaction energy (eV) |
|---|---|
| N[C@@]1(Br)C[C@@H]1NC(=O)CNNS | -0.59 ± 0.04 |
| N[C@H]1C[C@]1(Br)N[C@@]1(O)CNNS1 | -0.11 ± 0.04 |

# CC1(N)C=C(CF)N1

| product | reaction energy (eV) |
|---|---|
| C/C(N)=C\C(=N)CF | -0.92 ± 0.02 |
| CC1([NH3+])C=C(CF)[N-]1 | 1.94 ± 0.03 |
| C[C@]1(N)[C@@H]2[C@H](CF)N21 | 1.00 ± 0.02 |

# CC#CC(C)NOC

| product | reaction energy (eV) |
|---|---|
| CC#CC(C)=N.CO | -1.07 ± 0.02 |
| C#CC.C/C=N/OC | 0.50 ± 0.02 |
| CC#CC(NC)OC | -1.08 ± 0.02 |

# C=CC/C(OC)=C1\CS1

| product | reaction energy (eV) |
|---|---|
| CO[C@]12C[C@H]1CCC2=S | -0.89 ± 0.03 |
| C=C/C=C(\OC)C(C)=S | -0.65 ± 0.03 |
| CO[C@]1(C2=CS2)C[C@H]1C | 1.25 ± 0.03 |
| CO/C(=C1/CS1)C1CC1 | 0.25 ± 0.03 |

# C/C=C(/CC)CCN=O

| product | reaction energy (eV) |
|---|---|
| C=NOC(C)C(=C)CC | -0.28 ± 0.03 |
| CCC1=CCNOC1C | -0.69 ± 0.03 |
| CCC1(CC)CC=NO1 | -1.33 ± 0.03 |
| CC[C@H]1CC=NO[C@H]1C | -1.11 ± 0.03 |
| C/C=C(/CC)C/C=N/O | -0.69 ± 0.03 |

# N=C1OC=CCC1=O

| product | reaction energy (eV) |
|---|---|
| O=C1CC=CO1.[C-]#[NH+] | 0.77 ± 0.02 |
| N#CC(=O)C/C=C\O | 0.26 ± 0.02 |
| N=c1occcc1O | -0.40 ± 0.02 |
| [NH2+]=c1occcc1[O-] | -0.05 ± 0.02 |
| N=CC(=O)/C=C\C=O | 0.55 ± 0.02 |